Isomers, calculated energies in kcal/mol (gas phase, no zero-point energy; best shapes found; machine-learned potential, ±0.6 kcal/mol)

isomer,energy
OC(S)c1cccs1,0
O[C@@H]1S[C@]12C=CCS2,17
O[C@@H]1S[C@@]12CC=CS2,18
S[C@@H]1O[C@]12CC=CS2,30

---

isomer,energy
C/N=C1/CCSC1,0
CNC1=CCSC1,1
C=NC(=C)CCS,18
C=C/C(CS)=N/C,18

---

isomer,energy
CC(C)CC(=O)NCOC(F)(F)F,0
CC(C)CC(=N)OCOC(F)(F)F,18
CC(C)/C=C(/N)OCOC(F)(F)F,29

---

isomer,energy
CC=C=C=N/C=C(\C)Br,0
C/C(Br)=C\N=C=C1CC1,7
CCC#CN=C=C(C)Br,12
C=C(Br)[C]N=C=CCC,23
CCC1=C=N[C]C1(C)Br,50